Calculated reaction path (gas phase, electronic energies; from a machine-learned potential, ±0.018 eV)

C#CC1C=CC=C1 → C#CC1=CC=CC1 ([1,5] hydrogen shift)

13
reactant, positions in Å
C -0.3 0.7 -1.1
C -0.4 -0.5 -1.7
C 0.1 -1.6 -0.9
C 0.6 -1.1 0.3
C 0.4 0.4 0.3
C -0.3 1.0 1.4
C -0.9 1.4 2.3
H -0.6 1.7 -1.4
H -0.8 -0.6 -2.7
H 0.2 -2.6 -1.2
H 1.0 -1.6 1.1
H 1.4 0.9 0.2
H -1.5 1.8 3.2

13
transition state, 1.08 eV above the reactant
C -0.4 0.6 -1.0
C -0.2 -0.5 -1.8
C 0.2 -1.6 -1.0
C 0.3 -1.2 0.3
C -0.1 0.2 0.4
C -0.3 1.0 1.5
C -0.5 1.7 2.5
H -0.8 1.5 -1.3
H -0.3 -0.6 -2.9
H 0.5 -2.6 -1.3
H 0.6 -1.8 1.2
H 0.8 0.8 -0.4
H -0.8 2.3 3.4

13
product, -0.31 eV relative to the reactant
C -0.2 0.7 -0.9
C 0.0 -0.6 -1.8
C 0.2 -1.6 -1.0
C 0.1 -1.2 0.4
C -0.1 0.1 0.5
C -0.2 0.9 1.6
C -0.4 1.7 2.6
H -1.1 1.2 -1.1
H 0.1 -0.6 -2.8
H 0.3 -2.7 -1.3
H 0.2 -1.9 1.3
H 0.6 1.4 -1.1
H -0.5 2.3 3.4

Bond lengths, start to saddle to product (Å; atoms in order): C5–H12 1.10, 1.29, 2.16; C1–H12 2.14, 1.33, 1.09


C/C=N\CSCCC → C=NCC.CCC=S

21
reactant, positions in Å
C -1.2 -2.3 -0.2
C -1.8 -1.0 -0.2
N -1.9 -0.0 0.7
C -1.2 -0.2 1.9
S 0.1 1.1 2.1
C 1.2 0.7 0.7
C 0.9 1.6 -0.5
C 1.8 1.2 -1.7
H -1.9 -3.1 -0.0
H -0.4 -2.4 0.6
H -0.7 -2.5 -1.1
H -2.4 -0.8 -1.1
H -0.7 -1.1 2.1
H -1.9 0.0 2.7
H 1.1 -0.3 0.5
H 2.2 0.9 1.0
H -0.1 1.5 -0.8
H 1.0 2.6 -0.3
H 2.9 1.3 -1.4
H 1.7 0.2 -2.0
H 1.6 1.9 -2.5

21
transition state, 1.76 eV above the reactant
C -0.3 -2.3 0.3
C -0.9 -1.1 -0.2
N -1.8 -0.4 0.5
C -1.7 -0.4 1.8
S 0.3 0.8 2.1
C 0.9 0.7 0.5
C 0.7 1.8 -0.5
C 1.3 1.5 -1.9
H -1.0 -3.1 0.6
H 0.3 -2.1 1.2
H 0.4 -2.7 -0.4
H -1.1 -1.1 -1.3
H -1.3 -1.2 2.3
H -2.4 0.3 2.3
H 0.1 -0.2 -0.1
H 1.8 0.1 0.4
H -0.3 2.0 -0.5
H 1.2 2.7 -0.1
H 2.3 1.3 -1.8
H 0.8 0.6 -2.3
H 1.1 2.3 -2.5

21
product, +0.80 eV relative to the reactant
C -0.4 -2.8 0.4
C -0.5 -1.7 -0.7
N -1.4 -0.6 -0.5
C -2.0 -0.5 0.6
S 1.4 0.2 2.1
C 1.7 1.1 0.8
C 0.9 2.2 0.3
C 0.7 2.1 -1.2
H -1.4 -3.2 0.6
H 0.0 -2.4 1.3
H 0.3 -3.6 0.0
H -0.8 -2.2 -1.6
H -1.9 -1.2 1.5
H -2.6 0.4 0.8
H 0.5 -1.3 -0.9
H 2.6 0.9 0.3
H -0.1 2.3 0.8
H 1.4 3.2 0.5
H 1.6 2.0 -1.7
H 0.0 1.3 -1.4
H 0.2 3.0 -1.6

Bond lengths, start to saddle to product (Å; atoms in order): C4–S5 1.81, 2.37, 3.71; C6–H15 1.09, 1.41, 3.22; C2–H15 3.07, 1.28, 1.09